Calculated reactions, lowest barriers found (gas phase, electronic energies; relative to separate molecules; products in contact; closed-shell steps only; from a machine-learned potential, ±0.6 kcal/mol)

Reactant: CSCF.[CH2-][S+](C)C
Product: CC[S+](C)C.FC[S-]
Barrier: 65.1 kcal/mol
Reaction energy: -18.8 kcal/mol